Calculated relative energies of isomers, kcal/mol (electronic energies, gas phase; best shapes found; from a machine-learned potential, ±0.6 kcal/mol)

| isomer | energy |
|---|---|
| C=C1CCC12SCCS2 | 0.0 |
| CC1=C(SCC=S)CC1 | 14.3 |
| C=CSC1(S)CCC1=C | 19.8 |
| C=C1CC[C-]2SCC[S+]12 | 37.1 |
| C=C1CC[C-]1[S+]1CCS1 | 42.4 |

| isomer | energy |
|---|---|
| CCN1CCC(N)C=C1C | 0.0 |
| CCN(CC)/C(C)=C/C=N | 13.2 |
| CCN(CC)C(C)=C=CN | 32.8 |